Isomers, calculated energies in kcal/mol (electronic energies, gas phase; best shapes found; from a machine-learned potential)

| isomer | energy |
|---|---|
| C=C(F)/C=C1\CSN1 | 0.0 |
| C=C(F)C#CCSN | 10.4 ± 0.6 |
| FC1=C=CCSNC1 | 12.9 ± 0.6 |
| CC(F)=C=C=CSN | 14.9 ± 0.6 |

---

| isomer | energy |
|---|---|
| BrC1=CC=NCN1 | 0.0 |
| BrC12C=CN1CN2 | 48.3 ± 0.5 |
| C=[NH+]C1(Br)C=C[N-]1 | 76.2 ± 0.5 |

---

| isomer | energy |
|---|---|
| CCC1=NCCC1C | 0.0 |
| C/C=C1/NCCC1C | 8.5 ± 0.6 |
| C=NC(CC)=C(C)C | 23.3 ± 0.6 |
| CC=C=NCCCC | 30.0 ± 0.6 |
| CC[C@@H]1N2CC[C@@]12C | 39.3 ± 0.6 |
| CCC1=[NH+][CH-]CC1C | 40.5 ± 0.6 |

---

| isomer | energy |
|---|---|
| CCNCOC1=CCC=C1 | 0.0 |
| C#C[C@@H]1OCN(CC)[C@H]1C | 26.3 ± 0.7 |
| C#CC(C=C)OCNCC | 41.9 ± 0.7 |

---

| isomer | energy |
|---|---|
| C[C@@H]1[C@H](N)OCC[C@@]1(O)N=O | 0.0 |
| CCC(O)(CCOC=N)N=O | 10.0 ± 0.8 |
| CCO[C@@H](N)[C@@H](C)C(=O)N=O | 15.7 ± 2.1 |
| C[C@H](C=N)[C@@](O)(CCO)N=O | 16.7 ± 0.8 |
| C=C[C@@](O)(N=O)[C@H](C)[C@H](N)O | 17.2 ± 0.8 |

---

| isomer | energy |
|---|---|
| CC(F)(S)NO | 0.0 |
| CC(O)(S)NF | 12.8 ± 0.4 |
| CC(F)([S-])[NH2+]O | 15.3 ± 0.4 |